Calculated relative energies of isomers, kcal/mol (gas phase, electronic energies; best shapes found; machine-learned potential, ±0.5 kcal/mol)

isomer,energy
C=CC(C)/C(P)=C(/O)O[SiH3],0.0
C[C@H]1C(P)=C(O)OC[C@H]1[SiH3],8.5
C[C@@H]1[C@H]2CO[C@@H](O)[C@]1(P)[SiH2]2,13.1
C[C@@H](C(P)=C=O)[C@H]([SiH3])CO,23.8

isomer,energy
N=C/C=C/C(F)F,0.0
N/C=C\C=C(F)F,3.8
N/C=C/C=C(F)F,3.9
N=CC(F)/C=C/F,11.5
FC(F)C1C=CN1,18.7

isomer,energy
OC/C=N/C=C\CC(F)F,0.0
OCC/N=C/C=C\C(F)F,5.5
OCCN/C=C\C=C(F)F,9.8
OC1CN1/C=C\CC(F)F,17.6

isomer,energy
C=CC1NCCO1,0.0
C=C/C=N/CCO,0.5
C=C=CNCCO,21.9

isomer,energy
C=C/C=N/CC#N,0.0
C/C=C/N=C/C#N,0.9
C/C=C\N=C\C#N,0.9
C=N/C=C\CC#N,1.3
C=N/C=C/CC#N,1.4
C=CC1=NCC1=N,18.9
C=C=CNCC#N,21.4
[C-]#[N+]C/C=C\N=C,24.5
C=CC1=NC[C]N1,26.4
C=C/C=N/C1C=N1,39.1

isomer,energy
CC1(Cl)CSCN1,0.0
C=NC(C)(Cl)CS,12.8
C=NC(C)(S)CCl,17.4